Addition, calculated barrier and reaction energy (gas phase, no zero-point energy; relative to separate molecules; closed-shell steps only; from a machine-learned potential)

barrier, reaction energy in eV
C#CC(S)C=N.N=CBCCN → C#C[C@H](C=N)S[C@H](N)BCCN: 0.74 ± 0.04, -1.11 ± 0.04
C=C1CC1PC.N=C/C(O)=C\F → CP[C@H]1C[C@]1(C)[C@H](F)C(=O)C=N: 0.81 ± 0.04, -2.07 ± 0.04
C=NC(F)CF.CSC1=CNC1 → CS[C@]1(CN[C@@H](F)CF)C=NC1: 1.07 ± 0.04, -1.32 ± 0.04
C/C(O)=C/Cl.FC1=C(S)C1 → C[C@](O)(CCl)[C@@]1(F)CC1=S: 1.12 ± 0.03, -1.77 ± 0.03
CN(N)[PH]#[N+][S-].N=C1CNN1S → CN(N)PNSSN1NCC1=N: 1.16 ± 0.09, -2.26 ± 0.09
C/N=C(/F)SCl.CSSC(C)=S → C=N[C@](F)(SCl)S[C@H](C)SSC: 1.27 ± 0.04, -0.34 ± 0.04
CCC#CN=O.N=NC1CCO1 → CC/C=C(\N=O)N/N=C1/CCO1: 1.32 ± 0.04, -2.69 ± 0.04
CC(O)/C=C/N.O=C(Cl)C#CF → C[C@H](O)/C=C/N[C@](O)(Cl)C#CF: 1.53 ± 0.04, -0.21 ± 0.04
C=C=C(C)N=C.FC1=NCC1S → C=CC(C)(N=C)N1CC(S)=C1F: 1.59 ± 0.04, -0.92 ± 0.04
CC#CCNP.CSCC(C)O → CSCC(C)O/C(C)=C/CNP: 2.68 ± 0.04, -1.23 ± 0.04